[1,6] hydrogen shift, calculated (gas phase, no zero-point energy; closed-shell steps only)

reaction energy, barrier in kcal/mol
C/N=C1\OCCC1=C=O>>C=NC1=C([C]O)CCO1  53 ± 1  91 ± 1
C=C(Cl)SC#CCN>>C/C(Cl)=[S+]\[C-]=C=CN  31 ± 2  45 ± 1
N=C=C(N)/C=C/C1CC1>>N[C]/C(N)=C\C=C1CC1  25 ± 1  63 ± 1
C=C(N)C#CN(C)CC>>C=[N+]([C-]=C=C(C)N)CC  35 ± 1  65 ± 1
CC(C)=CC(=O)CN(C)S>>CC(C)/C=C(\[O-])C[N+](C)=S  30 ± 2  45 ± 2